Isomers by computed energy, eV (electronic energies, gas phase; best shapes found; from a machine-learned potential, ±0.03 eV)

C=CC1=CCC1=S < CC#CC1CC1=S < C=C=C1[C@H]2C[C@@]12S
0.00, 1.22, 2.08

C=NC(C)(C)C(C)CO < CC1CON(C)C1(C)C < CC1[CH-]O[NH+](C)C1(C)C
0.00, 1.02, 4.03

CCN(CN)C(N)=S < CCN(CN)C(=N)S < CC[NH+](CN)C(=N)[S-]
0.00, 0.74, 0.92

C=C[C@](C)(O)[Si@H](C)ON < C[SiH2]O/C(C)=C(\C)ON < C=C(ON)C(C)(O)[SiH2]C
0.00, 0.34, 1.56

C=C(C)OC(=S)NC < C=C1CSC(NC)O1 < C=C(C)O/C(S)=N\C
0.00, 0.36, 0.71

CC1=CSCNC(Br)=C1 < CC1=CC(Br)=NCSC1 < CC1C=C(Br)N=CSC1 < C=C(C)C/C(Br)=N\C=S < C=N/C(Br)=C\C1(C)CS1 < C=NC(Br)/C=C(/C)C=S
0.00, 0.03, 0.17, 0.58, 0.78, 0.79